Computed reactions and their energies (electronic energies, gas phase; products apart; ±0.6 kcal/mol)

Start: C=C=N[C@@H](Cl)C[C@H](C)O
→ CC1=N[C@@H](Cl)C[C@H](C)O1: ΔE = -35.7 kcal/mol
→ C.C=C=NC(Cl)CC=O: ΔE = +12.5 kcal/mol  (loss of methane)
→ C=C=NC(C)Cl.CC=O: ΔE = +12.5 kcal/mol  (loss of acetaldehyde)

* * *

Start: CCC1=CCCC1SC
→ C=S.CCC1=CCCC1: ΔE = +28.8 kcal/mol
→ CCC1=CCC=C1.CS: ΔE = +20.6 kcal/mol  (loss of methanethiol)
→ CC[C@@H]1[C@@H]2CC[C@]12SC: ΔE = +29.9 kcal/mol
→ CS[C@@H]1CC[C@@H]2[C@H](C)[C@@H]21: ΔE = +12.4 kcal/mol
→ C=C[C@@]1(CC)C[C@H]1SC: ΔE = +27.1 kcal/mol  ([1,3] shift of a group)
→ C/C=C\C(=C\SC)CC: ΔE = +17.0 kcal/mol

* * *

Start: C[C@@]1(S)[C@H](CO)CO[C@@H]2O[C@@H]21
→ C[C@]1(S)C(=O)COC[C@H]1CO: ΔE = -17.2 kcal/mol
→ C=C1[C@H](CO)CO[C@@H]2O[C@H]12.S: ΔE = +21.3 kcal/mol  (loss of hydrogen sulfide)
→ C[C@@]1(S)[C@H](CO)CO[C][C@@H]1O: ΔE = +38.3 kcal/mol
→ C=C1CO[C@@H]2O[C@@H]2[C@]1(C)S.O: ΔE = +11.9 kcal/mol  (loss of water)

* * *

Start: CC1NN=C1S
→ C/C=C(\S)N=N: ΔE = -8.1 kcal/mol  (ring opening)
→ C/C=C(/S)N=N: ΔE = -6.0 kcal/mol  (ring opening)
→ CC=N.N#CS: ΔE = -17.8 kcal/mol  (retro-[2+2] cycloaddition)
→ CC1NNC1=S: ΔE = -7.6 kcal/mol  ([1,3] hydrogen shift)
→ CC1=[NH+][N-]C1S: ΔE = +29.4 kcal/mol  ([1,2] hydrogen shift)